Calculated reactions, lowest barriers found (electronic energies, gas phase; reactants and products apart; machine-learned potential)

reactant: C[C@@H]1C[C@@H]1[CH+][C@@H]1CO1
product: C=[O+]/C=C\[C@H]1C[C@H]1C
reaction energy: +4 ± 1 kJ/mol
barrier: 106 ± 1 kJ/mol


reactant: C=C/C(=N\Br)OSC
product: C=CC(=O)N(Br)SC
reaction energy: -64 ± 2 kJ/mol
barrier: 127 ± 3 kJ/mol

reactant: C=C/C(=N\Br)OSC
product: C=CC(=O)NBr.C=S
reaction energy: +18 ± 2 kJ/mol
barrier: 155 ± 2 kJ/mol

reactant: C=C/C(=N\Br)OSC
product: C=C/C(O)=N\Br.C=S
reaction energy: +25 ± 2 kJ/mol
barrier: 235 ± 2 kJ/mol

reactant: C=C/C(=N\Br)OSC
product: CSOC1=CCN1Br
reaction energy: +92 ± 2 kJ/mol
barrier: 264 ± 2 kJ/mol


reactant: COC(=O)COC(=O)OC.N
product: COC(=O)CO.COC(N)=O
reaction energy: -13 ± 3 kJ/mol
barrier: 148 ± 3 kJ/mol

reactant: COC(=O)COC(=O)OC.N
product: COC(=O)COC(N)(O)OC
reaction energy: +22 ± 3 kJ/mol
barrier: 205 ± 3 kJ/mol